Computed reactions, easiest found (gas phase, no zero-point energy; reactants and products apart; closed-shell steps only; machine-learned potential)

CCCC(=O)C=C=NCO
→ C=O.CCCC(=O)CC#N: Ea = 29.8 ± 0.7 kcal/mol, reaction energy -1.8 ± 0.7 kcal/mol  (loss of formaldehyde)
→ CCC/C(O)=C/C1=NC1O: Ea = 47.7 ± 0.7 kcal/mol, reaction energy 10.6 ± 0.7 kcal/mol
→ CCCC(O)=C=C=NCO: Ea = 58.9 ± 0.7 kcal/mol, reaction energy 24.3 ± 0.7 kcal/mol  ([1,3] hydrogen shift)
→ CCC1O/C1=C/C=N/CO: Ea = 60.9 ± 0.7 kcal/mol, reaction energy 25.6 ± 0.7 kcal/mol
→ C=NC#CC(=O)CCC.O: Ea = 66.3 ± 0.7 kcal/mol, reaction energy 31.1 ± 0.7 kcal/mol  (loss of water)

N/C(=C\Cl)CS.N/N=C/O
→ Cl.N/C(=C\N(N)C=O)CS: Ea = 31.3 ± 0.8 kcal/mol, reaction energy -14.3 ± 0.7 kcal/mol
→ N=N[C@H](O)[C@@](N)(CS)CCl: Ea = 41.3 ± 0.7 kcal/mol, reaction energy -11.2 ± 0.7 kcal/mol  (addition)
→ N=N[C@H](O)[C@@H](Cl)[C@H](N)CS: Ea = 43.0 ± 0.7 kcal/mol, reaction energy -9.8 ± 0.7 kcal/mol  (addition)
→ NC(CS)(CCl)N/N=C/O: Ea = 48.6 ± 0.7 kcal/mol, reaction energy -17.8 ± 0.7 kcal/mol  (addition)

C=C1CSCCC1=O
→ C=C(C)C(=O)CC=S: Ea = 56.3 ± 0.6 kcal/mol, reaction energy 15.2 ± 0.6 kcal/mol
→ C=C1CSCC=C1O: Ea = 65.3 ± 0.6 kcal/mol, reaction energy 7.1 ± 0.6 kcal/mol  ([1,3] hydrogen shift)
→ C=CC(=O)C(=C)CS: Ea = 68.0 ± 0.6 kcal/mol, reaction energy 17.2 ± 0.6 kcal/mol
→ C=C(C=S)C(=O)CC: Ea = 78.1 ± 2.1 kcal/mol, reaction energy 13.6 ± 0.6 kcal/mol
→ C=CSCC(=C)C=O: Ea = 80.3 ± 0.6 kcal/mol, reaction energy 23.4 ± 0.6 kcal/mol
→ C[C@]12CSC[C@H]1C2=O: Ea = 84.0 ± 2.1 kcal/mol, reaction energy 21.5 ± 0.6 kcal/mol
→ C=C1CS[C@H]2C[C@@]12O: Ea = 89.4 ± 2.1 kcal/mol, reaction energy 21.0 ± 0.6 kcal/mol
→ C=C1CSC(C)C1=O: Ea = 96.6 ± 2.1 kcal/mol, reaction energy -1.8 ± 0.6 kcal/mol

COC1(C)NN1.NC1C=CON1
→ CO[C@]1(C)NN1[C@@H]1C[C@H](N)NO1: Ea = 47.2 ± 0.8 kcal/mol, reaction energy -15.5 ± 0.8 kcal/mol  (addition)
→ CC1(OC[C@H]2C[C@@H](N)NO2)NN1: Ea = 91.0 ± 0.8 kcal/mol, reaction energy -23.4 ± 0.8 kcal/mol  (addition)
→ COC1(C[C@H]2CON[C@@H]2N)NN1: Ea = 100.1 ± 0.9 kcal/mol, reaction energy -20.8 ± 0.8 kcal/mol  (addition)

C=C(C)CC(S)COC
→ C=C(C)C.COCC=S: Ea = 41.2 ± 0.6 kcal/mol, reaction energy 24.6 ± 0.6 kcal/mol
→ COCC1CC(C)(C)S1: Ea = 51.5 ± 2.1 kcal/mol, reaction energy -5.0 ± 0.6 kcal/mol
→ CO[C@H]1[C@H](S)CC1(C)C: Ea = 69.0 ± 2.1 kcal/mol, reaction energy -0.7 ± 0.6 kcal/mol
→ C=C(C)CC=S.COC: Ea = 80.4 ± 0.6 kcal/mol, reaction energy 25.4 ± 0.6 kcal/mol

C=C=C=NCN(C)C
→ C=C=CN=C.C=NC: Ea = 38.5 ± 0.6 kcal/mol, reaction energy 11.7 ± 0.6 kcal/mol
→ C=C[C]/N=C\N(C)C: Ea = 55.5 ± 0.6 kcal/mol, reaction energy 3.8 ± 0.6 kcal/mol  ([1,4] hydrogen shift)
→ CC#C/N=C/N(C)C: Ea = 69.4 ± 0.6 kcal/mol, reaction energy -21.5 ± 0.6 kcal/mol  ([1,5] hydrogen shift)

C[C@]1(Br)NC[C@@H]2C(=O)[C@@]21F
→ Br.CC1=NC[C@@H]2C(=O)[C@]12F: Ea = 19.4 ± 0.7 kcal/mol, reaction energy 14.9 ± 0.7 kcal/mol  (loss of hydrogen bromide)
→ C.O=C1[C@H]2CN=C(Br)[C@@]12F: Ea = 108.7 ± 0.8 kcal/mol, reaction energy 22.8 ± 0.7 kcal/mol  (loss of methane)

BCC(=C)B(N)CBr
→ C=C(BC)B(N)CBr: Ea = 53.2 ± 0.6 kcal/mol, reaction energy -12.1 ± 0.6 kcal/mol